Calculated barriers (electronic energies, gas phase; relative to separate molecules; from a machine-learned potential)

**C/C=C/CC#N.C=CC(=C)OC**

| product | barrier (kcal/mol) |
|---|---|
| COC1=CC[C@@H](CC#N)[C@H](C)C1 | 25.8 ± 0.8 |
| COC1=CC[C@@H](C)[C@H](CC#N)C1 | 25.9 ± 0.8 |
| C=C(CCN=C=C/C=C/C)OC | 43.0 ± 0.9 |

* * *

**[BH3-]C(F)C=[N+](C)C**

| product | barrier (kcal/mol) |
|---|---|
| BC(F)CN(C)C | 3.7 ± 0.5 |
| BCC(F)N(C)C | 28.3 ± 0.6 |
| B/C=C/N(C)C.F | 42.8 ± 0.5 |

* * *

**C=C(C)OC(C)=O.c1c[nH]cn1**

| product | barrier (kcal/mol) |
|---|---|
| CC(=O)O[C@@]1(C)C[C@H]2C=N[C@@H]1N2 | 30.0 ± 0.8 |
| CC(=O)OC(C)(C)C1C=NC=N1 | 44.4 ± 0.8 |
| CC(=O)O[C@@H](C)C[C@H]1N=C=CN1 | 98.0 ± 0.9 |

* * *

**C=C(C)B(O)O.O=[O+][O-]**

| product | barrier (kcal/mol) |
|---|---|
| CC1(B(O)O)COOO1 | 4.1 ± 0.7 |
| C=C(C)OOOB(O)O | 19.4 ± 0.6 |

* * *

**[SiH3]C1C=CN=C1**

| product | barrier (kcal/mol) |
|---|---|
| [SiH3]C1C=CC=N1 | 13.7 ± 0.4 |
| [SiH3]C1=CC=NC1 | 27.6 ± 0.4 |
| [SiH3]C1=CN=CC1 | 29.6 ± 0.4 |
| C1=N[C@@H]2[SiH2][C@@H]2C1 | 55.1 ± 0.4 |

* * *

**CSC(C)/C(C)=C/P**

| product | barrier (kcal/mol) |
|---|---|
| C/C=C(\C)CP.C=S | 42.4 ± 0.6 |
| CS[C@@H](C)[C@H](C)C=P | 64.6 ± 0.6 |
| CS[C@@H](C)[C@@H](C)C=P | 73.6 ± 0.6 |
| C[C@@H]1SC[C@@]1(C)CP | 92.2 ± 0.6 |